Calculated reactions (electronic energies, gas phase; relative to separate molecules)

product, barrier (kcal/mol)

# CP1C=NC1Cl
C/P=C\N=C\Cl	27 ± 1
CP(Cl)C1C=N1	53 ± 1
CP1=CNC=1Cl	71 ± 1

# C=CC(=C)C.COC
C/C=C(/C)CCOC	53 ± 2
C=C(C)CCCOC	66 ± 2
C=CC(C)(C)COC	74 ± 1
C=C(C)C(C)COC	76 ± 1
C=C(C)C(CC)OC	88 ± 1

# COCC(=O)O.Oc1ccccc1
COCC(=O)Oc1ccccc1.O	45 ± 1
COCC(=O)OC1C=CC=C(O)C1	50 ± 1
O=C(O)Oc1ccccc1.[CH2-][OH+]C	78 ± 1